Lowest calculated barriers found (gas phase, no zero-point energy; reactants and products apart; ±0.6 kcal/mol)

Start: Br.C/N=C\C(=O)OC
1. C/N=C\C(O)(Br)OC; energy change 5.8 kcal/mol, activation energy 18.1 kcal/mol  (addition)
2. C/N=C\C(=O)Br.CO; energy change 12.7 kcal/mol, activation energy 24.5 kcal/mol